Calculated relative energies of isomers, kcal/mol (electronic energies, gas phase; best shapes found; machine-learned potential, ±0.6 kcal/mol)

isomer,energy
C#CCCN(C)C(C)=O,0.0
CC1OC=C=CCN1C,34.6
CN1CC=C=CC1(C)O,35.9
C#CCC[NH+](C)C(=C)[O-],37.2

isomer,energy
CN(CS(C)(=O)=O)C(=O)CCCO,0.0
CN(CS(C)(=O)=O)/C(O)=C/CCO,19.2
C=S1(=O)CN(C)C(O)(CCCO)O1,59.6

isomer,energy
C=CSC(=O)C(S)[SiH2]C,0.0
C[SiH2]C(=S)[C@@]1(O)S[C@H]1C,10.0
C=CS/C(O)=C(\S)[SiH2]C,15.5

isomer,energy
CC(=O)N(C)C(C)F,0.0
CC(=O)N(C)CCF,5.6
C=C(O)N(C)CCF,31.7
C=C([O-])[NH+](C)CCF,43.9